Isomers, calculated energies in kcal/mol (electronic energies, gas phase; best shapes found)

O=C1C[C@@H]2C[C@@H]2N1  0.0
NC1CC=CC1=O  1.8 ± 0.5
N=CC/C=C/C=O  21.6 ± 0.5
OC1=C[C@@H]2C[C@@H]2N1  26.5 ± 0.5
N[C@H]1C[C@H]1C=C=O  34.7 ± 0.5

---

C[C@H]1CC(=S)O[C@@H]1C=O  0.0
CCCC(=O)SC=C=O  4.6 ± 0.6
CCCC(=S)OC=C=O  28.4 ± 0.6

---

C/N=C(\[NH-])[NH+]=O  0.0
CNC1=NON1  2.0 ± 2.2
C/N=C(/[NH-])[NH+]=O  4.5 ± 2.2
CN=C1NON1  7.9 ± 2.2

---

Cc1ocnc1Br  0.0
CC1(Br)N=CC1=O  26.1 ± 0.5
CC1(C=O)N=C1Br  40.6 ± 0.5
C/C([O-])=C\[N+]#CBr  44.7 ± 0.5
C[C@]12O[C@H]1N=C2Br  64.0 ± 0.5